[R]C1=CC(=O)OC1=O with isoprene ([4+2] cycloaddition): computed barriers for 6 substituents R (electronic energies, gas phase; relative to separate molecules; lowest routes found)

R = silyl: C=CC(=C)C.O=C1C=C([SiH3])C(=O)O1 → CC1=CC[C@@]2([SiH3])C(=O)OC(=O)[C@H]2C1

barrier, reaction energy (kcal/mol)
- formyl  7.3 ± 0.6  -46.1 ± 0.6
- silyl  12.1 ± 0.9  -41.7 ± 0.9
- H  13.2 ± 0.5  -44.6 ± 0.5
- vinyl  14.1 ± 0.6  -37.9 ± 0.6
- chloro  14.2 ± 0.9  -45.1 ± 0.9
- chloromethyl  16.0 ± 1.0  -44.2 ± 1.0